Calculated reactions, lowest barriers found (gas phase, no zero-point energy; reactants and products apart; closed-shell steps only; from a machine-learned potential)

**N#COC(=S)Cl.N=c1c#cc(=O)o[pH]1**
- N#COC(Cl)Sp1oc(=O)c#cc1=N: activation energy 166 ± 4 kJ/mol, ΔE -120 ± 4 kJ/mol

**CNC(O)N(CO)PC**
- C/N=C/N(CO)PC.O: activation energy 196 ± 3 kJ/mol, ΔE 11 ± 3 kJ/mol
- CNC=O.CPNCO: activation energy 198 ± 3 kJ/mol, ΔE -4 ± 3 kJ/mol
- C=O.CNC(O)NPC: activation energy 209 ± 3 kJ/mol, ΔE 77 ± 3 kJ/mol
- C/N=C/O.CPNCO: activation energy 236 ± 3 kJ/mol, ΔE 44 ± 3 kJ/mol
- C=P.CNC(O)NCO: activation energy 269 ± 3 kJ/mol, ΔE 136 ± 3 kJ/mol

**Cl[C@@H]1[C@@H]2CCN[C@]12Cl**
- ClC1(Cl)C=CCCN1: activation energy 90 ± 3 kJ/mol, ΔE -74 ± 2 kJ/mol
- Cl.Cl[C@H]1C2=NCC[C@H]21: activation energy 217 ± 2 kJ/mol, ΔE 194 ± 2 kJ/mol
- ClCC1CCN=C1Cl: activation energy 359 ± 2 kJ/mol, ΔE -98 ± 2 kJ/mol

**C[C@@H]1C[C@@H](O)C[Si@@H]1C**
- C[C@@H]1CC=C[Si@@H]1C.O: activation energy 277 ± 2 kJ/mol, ΔE 45 ± 2 kJ/mol
- C[C@@H]1C=CC[Si@@H]1C.O: activation energy 293 ± 2 kJ/mol, ΔE 43 ± 2 kJ/mol
- C=C(O)CC(C)[SiH2]C: activation energy 335 ± 3 kJ/mol, ΔE 73 ± 2 kJ/mol
- CC(CC=O)[SiH](C)C: activation energy 338 ± 2 kJ/mol, ΔE 11 ± 2 kJ/mol
- CC(/C=C/O)[SiH](C)C: activation energy 353 ± 9 kJ/mol, ΔE 44 ± 2 kJ/mol
- CC(C)[SiH](C)CC=O: activation energy 364 ± 2 kJ/mol, ΔE 8 ± 2 kJ/mol
- C=[SiH]CC(O)CCC: activation energy 379 ± 2 kJ/mol, ΔE 174 ± 2 kJ/mol